Calculated reactions (gas phase, no zero-point energy; relative to the pair in contact; products in contact; ±0.03 eV)

C[C:3]#[O+:4].O=[S:1](=O)(CF)[Cl:2]>>C/[C:3]([Cl:2])=[O+:4]/[S:1](=O)(=O)CF
broken S1–Cl2; formed S1–O4, Cl2–C3
ΔE = 0.54 eV   barrier 1.35 eV

O=S(Cl)(CF)=[O:1].[O+]#C[CH3:2]>>O=C=[CH2:2].O=S(Cl)(CF)=[OH+:1]
broken C2–H3; formed O1–H3
ΔE = 1.25 eV   barrier 1.62 eV

* * *

O=[N+:2]=[O:3].O=[N+](CS(=O)(=O)Cl)[O-:1]>>O=S(=O)(Cl)CN([O-])[O+:1]=[O:3].[O+]#[N:2]
broken N2–O3; formed O1–O3
ΔE = 1.60 eV   barrier 2.07 eV